Calculated start, saddle point and product (gas phase, no zero-point energy; ±0.03 eV)

CO[SiH2]C1(C(F)OC)CSC1 → COC=C1CSC1.CO[SiH2]F

24
reactant, positions in Å
C 1.746 -3.256 1.037
O 1.052 -2.025 1.141
Si 0.853 -1.039 -0.155
C -0.272 0.323 0.496
C -0.277 1.522 -0.421
F 0.962 2.157 -0.354
O -0.494 1.084 -1.706
C -0.680 2.137 -2.641
C -1.731 -0.146 0.728
S -1.838 0.773 2.309
C -0.036 0.772 1.959
H 1.358 -3.861 0.216
H 2.813 -3.088 0.879
H 1.611 -3.800 1.968
H 2.156 -0.530 -0.630
H 0.193 -1.791 -1.243
H -1.010 2.279 -0.121
H -0.919 1.671 -3.590
H -1.507 2.779 -2.329
H 0.226 2.732 -2.740
H -1.820 -1.219 0.893
H -2.442 0.168 -0.032
H 0.446 1.739 2.072
H 0.476 0.023 2.557

24
transition state, 1.08 eV above the reactant
C 1.576 -3.127 0.649
O 0.815 -1.956 0.812
Si 1.202 -0.635 -0.190
C -0.329 0.356 0.596
C -0.452 1.393 -0.383
F 1.322 0.930 -1.191
O -1.255 1.238 -1.375
C -1.132 2.198 -2.445
C -1.626 -0.404 0.923
S -1.797 0.519 2.505
C -0.061 0.869 2.023
H 1.673 -3.397 -0.409
H 2.582 -3.015 1.064
H 1.078 -3.947 1.165
H 2.536 -0.310 0.361
H 1.088 -1.346 -1.484
H 0.003 2.369 -0.250
H -1.844 1.890 -3.199
H -1.372 3.191 -2.071
H -0.114 2.151 -2.821
H -1.441 -1.457 1.100
H -2.447 -0.256 0.229
H 0.229 1.914 2.111
H 0.633 0.237 2.570

24
product, -0.79 eV relative to the reactant
C 1.514 -2.378 1.225
O 1.513 -1.188 0.444
Si 2.398 -0.999 -0.894
C -1.189 0.750 0.771
C -0.870 1.428 -0.325
F 1.952 0.378 -1.536
O -1.499 1.188 -1.508
C -0.968 1.929 -2.595
C -2.171 -0.380 0.941
S -1.602 -0.616 2.676
C -0.570 0.816 2.146
H 1.369 -3.259 0.598
H 2.454 -2.479 1.770
H 0.692 -2.305 1.931
H 3.835 -0.898 -0.593
H 2.131 -2.070 -1.867
H -0.091 2.181 -0.332
H -1.537 1.643 -3.473
H -1.082 3.001 -2.424
H 0.086 1.693 -2.746
H -1.985 -1.242 0.303
H -3.220 -0.097 0.879
H -0.792 1.712 2.721
H 0.496 0.599 2.175

Bond lengths, start to saddle to product (Å; atoms in order): Si3-C4 1.88, 1.99, 4.32; C5-F6 1.39, 2.00, 3.25; Si3-F6 3.20, 1.86, 1.58


PCC12CN1CO2 → C=NCC(=O)CP

15
reactant, positions in Å
P 1.138 -2.299 -0.241
C 0.582 -1.038 1.003
C -0.199 0.105 0.460
C -0.153 1.515 0.858
N 0.280 1.124 -0.520
C -0.983 0.803 -1.213
O -1.406 -0.171 -0.236
H -0.103 -2.442 -0.898
H 1.636 -1.375 -1.186
H -0.015 -1.550 1.760
H 1.469 -0.653 1.506
H -1.086 2.052 0.970
H 0.679 1.854 1.456
H -1.679 1.637 -1.313
H -0.791 0.325 -2.172

15
transition state, 0.90 eV above the reactant
P 1.184 -2.436 0.209
C 0.374 -1.063 1.187
C -0.196 0.039 0.393
C 0.112 1.483 0.463
N 0.195 1.561 -0.979
C -1.043 1.023 -1.343
O -1.150 -0.236 -0.453
H 0.085 -2.676 -0.641
H 1.837 -1.601 -0.725
H -0.441 -1.532 1.744
H 1.092 -0.675 1.907
H -0.708 2.053 0.948
H 1.057 1.700 0.954
H -1.931 1.615 -1.076
H -1.099 0.632 -2.353

15
product, -1.48 eV relative to the reactant
P 1.539 -2.219 0.791
C 0.200 -1.126 1.485
C -0.502 -0.367 0.399
C 0.122 0.972 0.002
N -0.023 1.219 -1.413
C -1.113 1.756 -1.778
O -1.508 -0.773 -0.131
H 0.759 -2.785 -0.239
H 2.121 -1.255 -0.065
H -0.511 -1.770 2.002
H 0.668 -0.454 2.205
H -0.387 1.724 0.621
H 1.177 0.979 0.267
H -1.889 2.071 -1.077
H -1.287 1.917 -2.835

Bond lengths, start to saddle to product (Å; atoms in order): C3-N5 1.49, 2.09, 2.45; C6-O7 1.44, 1.55, 3.04